Lowest calculated barriers found (gas phase, electronic energies; products apart; closed-shell steps only)

Start: CO[C@@H]1O[C@H]1CC(C)=O

| product | barrier (kJ/mol) | reaction energy (kJ/mol) |
|---|---|---|
| C=C(C)OC(C=O)OC | 172 ± 2 | +7 ± 2 |
| COC(O)/C=C/C(C)=O | 234 ± 2 | -57 ± 2 |
| COC(O)/C=C\C(C)=O | 235 ± 2 | -54 ± 2 |
| COC(=O)CCC(C)=O | 281 ± 9 | -183 ± 2 |
| COC(C=O)CC(C)=O | 301 ± 2 | -64 ± 2 |
| CC(=O)CC(C)OC=O | 347 ± 8 | -171 ± 2 |


Start: COC[C@@H]1O[C@@H]1N

| product | barrier (kJ/mol) | reaction energy (kJ/mol) |
|---|---|---|
| COCC(O)C=N | 138 ± 2 | -60 ± 2 |
| COCC(=O)CN | 147 ± 2 | -80 ± 2 |
| COCC(N)C=O | 264 ± 2 | -70 ± 2 |
| CO/C=C/C(N)O | 267 ± 2 | -63 ± 2 |
| CO/C=C\C(N)O | 271 ± 2 | -56 ± 2 |


Start: CP(C)[C@@H]1O[C@H]1c1ccccc1

| product | barrier (kJ/mol) | reaction energy (kJ/mol) |
|---|---|---|
| CP(C)#CC(O)c1ccccc1 | 275 ± 4 | +157 ± 4 |


Start: N#CC[C@@H]1O[C@@H]1CO

| product | barrier (kJ/mol) | reaction energy (kJ/mol) |
|---|---|---|
| N#C/C=C/C(O)CO | 249 ± 2 | -57 ± 2 |
| N#CCC(O)/C=C\O | 267 ± 2 | -76 ± 2 |
| C=C=NC(C=O)CO | 271 ± 2 | +44 ± 2 |
| N#CCCC(=O)CO | 273 ± 9 | -116 ± 2 |
| N#CCC(O)/C=C/O | 277 ± 2 | -66 ± 2 |
| C=C1OC1CC#N.O | 344 ± 2 | +78 ± 2 |


Start: CC(C)(C)[C@@H]1O[C@H]1C(F)F

| product | barrier (kJ/mol) | reaction energy (kJ/mol) |
|---|---|---|
| CC(C)(C)CC(=O)C(F)F | 263 ± 9 | -80 ± 3 |
| CC(C)(C)C(=O)CC(F)F | 268 ± 9 | -107 ± 3 |
| CC(C)(C)C1[OH+][C-]1C(F)F | 298 ± 3 | +264 ± 3 |
| CC(C)(C)C(O)C=C(F)F | 319 ± 3 | -23 ± 3 |
| CC(C)(C)[C@@H]1O[C@@H](F)[C@H]1F | 324 ± 3 | -8 ± 3 |
| CC(C)(C)C1O/C1=C/F.F | 345 ± 3 | +133 ± 3 |


Start: C[Si](C)(C)[C@@H]1O[C@@H]1CC(=O)O

| product | barrier (kJ/mol) | reaction energy (kJ/mol) |
|---|---|---|
| C[Si](C)(C)O/C=C/CC(=O)O | 216 ± 9 | -168 ± 3 |
| C[C@H]1O[C@H]1[Si](C)(C)C.O=C=O | 328 ± 3 | -23 ± 3 |


Start: CC(=O)C[C@@H]1O[C@@H]1Cl

| product | barrier (kJ/mol) | reaction energy (kJ/mol) |
|---|---|---|
| CC(=O)CC(Cl)C=O | 185 ± 2 | -87 ± 2 |
| C=CC(Cl)OC(C)=O | 202 ± 2 | -84 ± 2 |
| CC(=O)/C=C/C(O)Cl | 229 ± 2 | -56 ± 2 |
| CC(=O)CC(=O)CCl | 257 ± 9 | -98 ± 2 |
| CC(=O)CCC(=O)Cl | 259 ± 9 | -141 ± 2 |
| CC(=O)/C=C\C(O)Cl | 267 ± 2 | -50 ± 2 |
| C/C(O)=C\[C@@H]1O[C@@H]1Cl | 274 ± 2 | +40 ± 2 |
| C/C(O)=C/[C@@H]1O[C@@H]1Cl | 284 ± 2 | +40 ± 2 |


Start: CC(C)(C)[C@@H]1O[C@@H]1F

| product | barrier (kJ/mol) | reaction energy (kJ/mol) |
|---|---|---|
| CC(C)(C)CC(=O)F | 228 ± 9 | -159 ± 2 |
| CC(C)(C)C(=O)CF | 273 ± 9 | -77 ± 2 |